Addition, calculated (gas phase, no zero-point energy; relative to separate molecules; closed-shell steps only; machine-learned potential)

barrier, reaction energy in kcal/mol
C1=CCC=C1.CCC=O → C/C=C\OC1C=CCC1: 36.5 ± 0.4, -3.1 ± 0.4
C#[N+][O-].O=C(O)c1ccco1 → O=C(O)c1cc(/C=N\O)co1: 25.4 ± 0.8, -37.2 ± 0.8
B.c1ccc(Cc2ccco2)cc1 → BC1(Cc2ccccc2)CC=CO1: 2.5 ± 0.9, -12.8 ± 0.9
CC1=CCC1Cl.OC1NNC1=S → C[C@@H]1[C@@H](O[C@H]2NNC2=S)C[C@@H]1Cl: 53.0 ± 0.8, -17.6 ± 0.8
C=COC.c1ccoc1 → CO[C@@H](C)[C@@H]1C=C=CO1: 84.7 ± 0.4, +46.9 ± 0.4
CC#CC=O.[SiH4] → C/C=C(\[SiH3])C=O: 43.4 ± 0.4, -47.0 ± 0.4
NC=O.Nc1ccccc1 → N=C1C=CC=C[C@@H]1[C@@H](N)O: 45.7 ± 0.7, +23.3 ± 0.7
C=CCC=O.CNC → C=CCC(O)N(C)C: 21.7 ± 0.6, -15.8 ± 0.6
CN.O=Cc1ccc(F)cc1 → CNC(O)c1ccc(F)cc1: 27.4 ± 0.8, -9.7 ± 0.8
CBC.c1coc(C2CC2)c1 → CB(C)C1(C2CC2)CC=CO1: 15.2 ± 0.8, -12.7 ± 0.8